Easiest reactions found, calculated (electronic energies, gas phase; relative to separate molecules; products apart, ions in contact; closed-shell steps only; from a machine-learned potential)

C/N=C1/CN2NN12.N=C=CC(N)=S

| product | barrier (kJ/mol) | reaction energy (kJ/mol) |
|---|---|---|
| CN([C@@H](C#N)C(N)=S)[C@@H]1CN2NN12 | 159 ± 4 | -132 ± 4 |
| C/N=C1/C=[N+]2NN12.N=C/C=C(/N)[S-] | 221 ± 9 | +160 ± 9 |

CC1=C2CCC(=O)OC12

| product | barrier (kJ/mol) | reaction energy (kJ/mol) |
|---|---|---|
| C=C1O[C@@H]2C(=C)[C@]2(C)O1 | 217 ± 2 | +93 ± 2 |
| CC1=C(C=O)CCC1=O | 269 ± 2 | -176 ± 2 |
| CC1=C2CC=C(O)OC12 | 278 ± 2 | +75 ± 2 |
| C=C1[C@@H]2O[C@@]3(O)CC[C@@]123 | 292 ± 2 | +186 ± 2 |

C[C@@H](N)NC(=O)[C@@H](C)O

| product | barrier (kJ/mol) | reaction energy (kJ/mol) |
|---|---|---|
| C[C@@H](N)N[C@@]1(O)O[C@@H]1C | 195 ± 3 | +134 ± 3 |
| C=CC(=O)NC(C)N.O | 297 ± 3 | +66 ± 3 |
| C/C(O)=C(\O)NC(C)N | 298 ± 3 | +101 ± 3 |

COC[C@@H](CO)[C@@H](S)C(C)C

| product | barrier (kJ/mol) | reaction energy (kJ/mol) |
|---|---|---|
| CC(C)C=S.COCCCO | 322 ± 3 | +91 ± 3 |